Calculated relative energies of isomers, kJ/mol (gas phase, electronic energies; best shapes found; from a machine-learned potential, ±1.8 kJ/mol)

O=CNC(=O)F  0
C=NOC(=O)F  229
O=C(F)N1CO1  322
FC12OCN1O2  412